Easiest reactions found, calculated (gas phase, electronic energies; products apart; closed-shell steps only; machine-learned potential, ±2 kJ/mol)

reaction, reaction energy, barrier (kJ/mol)
CNC(C)(C)[SiH3]>>C[NH2+]C(C)(C)[SiH2-],+165,213
CNC(C)(C)[SiH3]>>CN[SiH2]C(C)C,-114,258
CNC(C)(C)[SiH3]>>C=C(C)[SiH3].CN,+63,279
CNC(C)(C)[SiH3]>>C.C/N=C(/C)[SiH3],+53,418
CNC(Cl)(Br)OC=O>>CNC(=O)Cl.O=CBr,-41,64
CNC(Cl)(Br)OC=O>>Br.C/N=C(/Cl)OC=O,+42,92
CNC(Cl)(Br)OC=O>>C/N=C(/Cl)Br.O=CO,+17,96
CNC(Cl)(Br)OC=O>>CNC=O.O=C(Cl)Br,-19,117
F[C@]1(S)C[C@H](S)O1>>OC(S)CC(F)=S,-36,158
F[C@]1(S)C[C@H](S)O1>>OC(F)(S)CC=S,-36,176
F[C@]1(S)C[C@H](S)O1>>CC(S)OC(F)=S,-60,312
C=C1[C@H](C#N)CCC[C@]1(O)F>>C=C1C(=O)CCCC1C#N.F,+46,190
C=C1[C@H](C#N)CCC[C@]1(O)F>>C=CC(C#N)CCCC(=O)F,+17,353
C=C1[C@H](C#N)CCC[C@]1(O)F>>C=C(C(=O)F)C(C#N)CCC,+23,377
CS[C@]1(N)C[C@H]1C>>CC1CC1=N.CS,+137,269
CS[C@]1(N)C[C@H]1C>>C=C(C)C(N)SC,-20,274
CS[C@]1(N)C[C@H]1C>>CC1C=C1N.CS,+191,297
CS[C@]1(N)C[C@H]1C>>CS[C@]1([NH3+])[CH-][C@H]1C,+290,305
CCOC(C)ONC>>C=N.CCOC(C)O,-79,241
CCOC(C)ONC>>C=COCC.CNO,+91,277
CCOC(C)ONC>>C=C.CNOC(C)O,+65,295
CC1(C)CC(=O)OC1F>>CC(C)(C=O)CC(=O)F,+47,219
CC1(C)CC(=O)OC1F>>CC(C)(CC=O)C(=O)F,+48,311
CC1(C)CC(=O)OC1F>>CC(C)(C=C=O)C(O)F,+121,326
CC1(C)CC(=O)OC1F>>CC1(C)C=C(O)OC1F,+104,339
CC1(C)CC(=O)OC1F>>C=C(O)OC(F)C(=C)C,+188,355
CC1(C)CC(=O)OC1F>>C[C@H]1OC(=O)C[C@]1(C)F,+11,377
CC1(C)CC(=O)OC1F>>C[C@@]12C[C@@](O)(C1)O[C@H]2F,+152,435
NC1CC(O)=N1>>C=C(O)/N=C/N,-29,104
NC1CC(O)=N1>>C=C(O)/N=C\N,-26,163
NC1CC(O)=N1>>NC1CC(=O)N1,-64,197
NC1CC(O)=N1>>C=CN.N#CO,+83,211
NC1CC(O)=N1>>CC(N)N=C=O,-99,311